Calculated reactions, lowest barriers found (gas phase, electronic energies; reactants and products apart; closed-shell steps only; from a machine-learned potential)

# CC1CSC1=O.CONC1CO1
* CON(C(=O)[C@@H](C)CS)[C@@H]1CO1, activation energy 24.4 ± 0.8 kcal/mol; reaction energy -17.9 ± 0.8 kcal/mol

# CCC(S)(CC)C(=O)CCl
* CCC1(CC)SC1(O)CCl, activation energy 36.5 ± 0.7 kcal/mol; reaction energy 3.8 ± 0.7 kcal/mol
* CCC(S)(CC)/C(O)=C/Cl, activation energy 71.3 ± 0.7 kcal/mol; reaction energy 6.5 ± 0.7 kcal/mol  ([1,3] hydrogen shift)
* CCC(S)(CC)CC(=O)Cl, activation energy 75.6 ± 0.8 kcal/mol; reaction energy -7.9 ± 0.7 kcal/mol
* CC.CCC(=S)C(=O)CCl, activation energy 77.5 ± 2.2 kcal/mol; reaction energy 20.2 ± 0.7 kcal/mol  (loss of ethane)
* CCC(=S)CC.O=CCCl, activation energy 79.3 ± 0.7 kcal/mol; reaction energy 24.6 ± 0.7 kcal/mol

# C=C[SiH2]C(N)C=C
* C=CC1NCC[SiH2]1, activation energy 52.7 ± 0.5 kcal/mol; reaction energy -11.3 ± 0.5 kcal/mol
* CC1CC=C(N)[SiH2]1, activation energy 57.2 ± 0.5 kcal/mol; reaction energy -23.8 ± 0.5 kcal/mol
* C=C[SiH-]C(C)C=[NH2+], activation energy 57.7 ± 0.5 kcal/mol; reaction energy 20.2 ± 0.5 kcal/mol
* C/C=C/N.C=C=[SiH2], activation energy 65.2 ± 2.1 kcal/mol; reaction energy 50.6 ± 0.5 kcal/mol
* C=C[Si@@H]1CC[C@H]1N, activation energy 65.8 ± 2.1 kcal/mol; reaction energy -6.4 ± 0.5 kcal/mol
* C=C[Si@@H]1CC[C@@H]1N, activation energy 67.6 ± 2.1 kcal/mol; reaction energy -6.5 ± 0.5 kcal/mol
* C=C=CN.CC=[SiH2], activation energy 75.8 ± 0.5 kcal/mol; reaction energy 56.9 ± 0.5 kcal/mol

# BCN(O)BCC
* BC(C)BN(C)O, activation energy 48.7 ± 0.5 kcal/mol; reaction energy -3.4 ± 0.5 kcal/mol
* B/C=N\BCC.O, activation energy 54.7 ± 0.5 kcal/mol; reaction energy -15.7 ± 0.5 kcal/mol  (loss of water)

# C#CN(C)NC(C)(C)CC
* C#CN=C.CCC(C)(C)N, activation energy 67.5 ± 0.7 kcal/mol; reaction energy -3.7 ± 0.7 kcal/mol
* C#C.CCC(C)(C)/N=N/C, activation energy 71.1 ± 0.8 kcal/mol; reaction energy 8.0 ± 0.7 kcal/mol  (loss of acetylene)
* CC(C)=N.CCC=C=NC, activation energy 75.1 ± 2.1 kcal/mol; reaction energy -24.0 ± 0.7 kcal/mol
* C.C#CN(C)/N=C(/C)CC, activation energy 107.7 ± 0.7 kcal/mol; reaction energy 10.3 ± 0.7 kcal/mol  (loss of methane)

# C=C1C[C@@](C)(N)[C@H](C)O1
* C=C1CC(=C)C(C)O1.N, activation energy 72.9 ± 0.6 kcal/mol; reaction energy 19.2 ± 0.6 kcal/mol  (loss of ammonia)
* C=C1CC(C)([NH3+])[C-](C)O1, activation energy 73.1 ± 0.6 kcal/mol; reaction energy 72.2 ± 0.6 kcal/mol  ([1,3] hydrogen shift)
* C=C=C[C@@](C)(N)[C@H](C)O, activation energy 89.2 ± 0.6 kcal/mol; reaction energy 25.3 ± 0.6 kcal/mol

# CC#C[C@@]12[SiH2][C@@H]1OC2=O
* CC#CC(=C=O)C1O[SiH2]1, activation energy 30.5 ± 0.6 kcal/mol; reaction energy -8.6 ± 0.6 kcal/mol
* CC#CC1=C[SiH2]1.O=C=O, activation energy 41.9 ± 0.6 kcal/mol; reaction energy -18.6 ± 0.7 kcal/mol  (retro-[2+2] cycloaddition)
* C=C=C=C1C(=O)OC1[SiH3], activation energy 55.5 ± 0.6 kcal/mol; reaction energy 0.9 ± 0.6 kcal/mol
* C=C=C=C1[SiH2]COC1=O, activation energy 60.8 ± 0.8 kcal/mol; reaction energy -20.2 ± 0.6 kcal/mol

# [BH3-]O/C(C)=[NH+]\CC(=O)OC(C)=O
* [BH3-]O/C(C)=N\C/C(O)=[O+]/C(C)=O, activation energy 42.6 ± 0.8 kcal/mol; reaction energy 38.7 ± 0.8 kcal/mol  ([1,4] hydrogen shift)
* B.C.CC(=O)OC(=O)CN=C=O, activation energy 97.4 ± 0.8 kcal/mol; reaction energy 40.9 ± 0.8 kcal/mol